Substituent effects on [R]C=C with cyclopentadiene ([4+2] cycloaddition), calculated (gas phase, electronic energies; relative to separate molecules; lowest routes found; machine-learned potential, ±0.5 kcal/mol)

R = chloro: C1=CCC=C1.C=CCl → Cl[C@@H]1C[C@H]2C=C[C@@H]1C2

| R | barrier (kcal/mol) | reaction energy (kcal/mol) |
|---|---|---|
| methoxycarbonyl | 13 | -28 |
| H | 19 | -29 |
| chloro | 19 | -31 |
| phenoxy | 21 | -29 |
| ethyl | 22 | -28 |